Loss of ethylene, calculated (gas phase, no zero-point energy; products apart; closed-shell steps only)

barrier, reaction energy in kJ/mol
- C=C1SC(OCC)=C1F → C=C.C=C1SC(O)=C1F: 268 ± 3, 83 ± 3
- CCC=C=C(NC)OCF → C#CC(NC)OCF.C=C: 275 ± 3, 138 ± 3
- C=C1SCCN1CC → C=C.C=C1NCCS1: 325 ± 2, 97 ± 2
- C=C=C(CC)N(CC)OC → C=C.C=C/C(CC)=N\OC: 213 ± 3, -19 ± 3
- C=C(CCC)COCCl → C=C.C=C(C)COCCl: 252 ± 3, 105 ± 3
- C=C[C@@](C)(N)C[C@@H](C)O → C=C.CC(=N)CC(C)O: 439 ± 3, 84 ± 3
- C/C=C(\CCC)C(=S)CC → C=C.CCCC(=C=S)CC: 286 ± 3, 134 ± 3
- CCC/C=C(\P)C=O → C=C.C=CC(P)C=O: 260 ± 2, 134 ± 2
- CCC1CC(F)=C1CO → C=C.OCC1=CCC1F: 271 ± 3, 123 ± 3
- C=CO/C(C)=N\CN → C=C.CC(=O)/N=C/N: 231 ± 9, -41 ± 2
- CCN(C#CF)CF → C=C.FC#CNCF: 335 ± 2, 93 ± 2
- CCC(=C=O)C(N)=S → C=C.NC(S)=C=C=O: 278 ± 2, 200 ± 2